Calculated reactions (gas phase, no zero-point energy; reactants and products apart; ±0.6 kcal/mol)

CSN(C)[NH2:3].O=[C:1](Br)[OH:2] → CSN(C)[NH:3][C:1](=O)Br.[OH2:2] (exchange): broken C1–O2, N3–H4; formed C1–N3, O2–H4; Ea = 40.5 kcal/mol, reaction energy -8.6 kcal/mol

CS[N:2](N)[CH3:3].O=C(Br)[OH:1] → CS[NH:2]N.O=C(Br)[O:1][CH3:3] (exchange): broken O1–H4, N2–C3; formed O1–C3, H4–N2; Ea = 62.3 kcal/mol, reaction energy 3.7 kcal/mol

CSN(N)[CH3:3].O[C:2](Br)=[O:1] → CSN(N)[CH2:3][C:2](O)(Br)[OH:1] (addition): broken C3–H4; formed O1–H4, C2–C3; Ea = 78.1 kcal/mol, reaction energy -2.6 kcal/mol